Isomers, calculated energies in kJ/mol (gas phase, no zero-point energy; best shapes found; ±2 kJ/mol)

CC1(C)CC(=S)CO1  0
C=C1CSC(CO)C1  6
CC1COCC(=S)C1  16
C=C(C)CC(=S)CO  50
C=C(C)C/C(S)=C\O  57
C=C1CC(S)(CO)C1  94
C=C(C)CC1(S)CO1  111